Computed reactions, easiest found (gas phase, electronic energies; reactants and products apart; closed-shell steps only; machine-learned potential)

# SC1=C2CCC1CO2
  S=C1[C@@H]2CC[C@H]1OC2   activation energy 20 ± 2 kcal/mol, reaction energy -66 ± 2 kcal/mol
  O=C1CC[C@@H]2C[C@]12S   activation energy 27 ± 2 kcal/mol, reaction energy -74 ± 2 kcal/mol
  C=C1OC[C@@H]2C[C@]12S   activation energy 30 ± 2 kcal/mol, reaction energy -55 ± 2 kcal/mol


# C=CC[C@@H](F)[C@]1(C)NCO1
  C=CCC(F)C(C)=N.C=O   activation energy 38 ± 1 kcal/mol, reaction energy 5 ± 1 kcal/mol
  C=CCC(F)C(C)=O.C=N   activation energy 41 ± 1 kcal/mol, reaction energy 0 ± 1 kcal/mol


# FC1(S)CNC1.NCO/C=C/O
  C=N.FC1(S)CNC1.O=CCO   activation energy 30 ± 1 kcal/mol, reaction energy 7 ± 1 kcal/mol


# C#COC=C.CCC1C=CC1
  C#COCCC1C=C(CC)C1   activation energy 36 ± 1 kcal/mol, reaction energy -28 ± 1 kcal/mol
  C=CO/C=C/C1C=C(CC)C1   activation energy 36 ± 1 kcal/mol, reaction energy -51 ± 1 kcal/mol
  C=CO/C=C/[C@@H]1C=C[C@@H]1CC   activation energy 37 ± 1 kcal/mol, reaction energy -48 ± 1 kcal/mol


# C=C1BCCO1.O=C=C=NCF
  [O+]#C/C(CC1=[BH-]CCO1)=N/CF   activation energy 8 ± 1 kcal/mol, reaction energy -10 ± 2 kcal/mol
  C=C1BC(/C(C=O)=N/CF)CO1   activation energy 30 ± 2 kcal/mol, reaction energy -48 ± 1 kcal/mol


# C=NC(C(C)=O)C(C)(C)O
  C/N=C/C(C)=O.CC(C)=O   activation energy 44 ± 1 kcal/mol, reaction energy 10 ± 1 kcal/mol
  C=C(C)O.C=N/C=C(\C)O   activation energy 54 ± 1 kcal/mol, reaction energy 30 ± 1 kcal/mol
  C/N=C/C(C)=O.C=C(C)O   activation energy 54 ± 1 kcal/mol, reaction energy 21 ± 1 kcal/mol
  CC1OCN=C1C(C)(C)O   activation energy 57 ± 1 kcal/mol, reaction energy -5 ± 1 kcal/mol
  CC(=O)C1NCOC1(C)C   activation energy 59 ± 1 kcal/mol, reaction energy -8 ± 1 kcal/mol
  C=NC(C(=C)O)C(C)(C)O   activation energy 72 ± 1 kcal/mol, reaction energy 10 ± 1 kcal/mol


# C/C=C(/NC)SS
  CCC(NC)=S=S   activation energy 25 ± 1 kcal/mol, reaction energy -13 ± 1 kcal/mol
  C=CC(=S)NC.S   activation energy 48 ± 1 kcal/mol, reaction energy 6 ± 1 kcal/mol
  CC=C=NC.SS   activation energy 55 ± 1 kcal/mol, reaction energy 29 ± 1 kcal/mol


# CC1SC/C1=C\Br
  C=S.CC=C=CBr   activation energy 59 ± 1 kcal/mol, reaction energy 43 ± 1 kcal/mol